Computed reactions and their energies (gas phase, electronic energies; products apart; ±0.5 kcal/mol)

reaction, reaction energy (kcal/mol)
CN(O)C(Cl)C=O -> CN=O.O/C=C\Cl | 28.1
CN(O)C(Cl)C=O -> CN1O[C@@H](O)[C@@H]1Cl | 9.1
CN(O)C(Cl)C=O -> C/N=C\Cl.O=CO | -36.3
CN(O)C(Cl)C=O -> CN1O[C@@H](O)[C@H]1Cl | 7.3
CN(O)C(Cl)C=O -> C=NC(Cl)C=O.O | -20.0
CO[C@@]1(F)[SiH2]C[C@@H]1O -> CO[C][SiH2]CC=O.F | 54.9
CO[C@@]1(F)[SiH2]C[C@@H]1O -> COC(F)(C=O)[SiH2]C | -7.7